Calculated reactions, lowest barriers found (gas phase, electronic energies; ±0.03 eV)

Reactant: C=C/C=C(/C(=O)C#CC)S(C)=O
Product: CC#C/C([O-])=C1/C=CCO[S+]1C
Barrier: 1.14 eV
Reaction energy: 0.47 eV

* * *

Reactant: C=C/C=C(\C=O)Cc1ccccc1
Product: C1=CC(Cc2ccccc2)=COC1
Barrier: 1.13 eV
Reaction energy: 0.02 eV